Calculated reaction path (electronic energies, gas phase; machine-learned potential, ±0.7 kcal/mol)

CN(C)C1=CCCC1CF → C=C1CCC=C1N(C)C.F (loss of hydrogen fluoride)

Start (Å)
C 1.125 0.806 0.795
C 0.127 0.291 0.057
C -0.267 -1.091 0.545
C 0.898 -1.451 1.487
C 1.538 -0.120 1.904
N -0.472 0.850 -1.072
C -1.926 0.933 -1.027
C 0.117 2.100 -1.504
C -0.376 -2.147 -0.537
F -1.590 -2.092 -1.210
H 1.556 1.785 0.654
H -1.215 -1.061 1.089
H 1.631 -2.029 0.917
H 0.577 -2.065 2.326
H 2.619 -0.205 2.017
H 1.146 0.227 2.865
H -2.295 1.179 -2.020
H -2.263 1.710 -0.326
H -2.351 -0.019 -0.734
H 1.184 1.963 -1.667
H -0.026 2.907 -0.774
H -0.346 2.398 -2.443
H -0.307 -3.143 -0.095
H 0.417 -2.019 -1.275

Saddle point (Å), 60.3 kcal/mol above the start
C 1.148 0.833 0.875
C 0.271 0.302 0.006
C 0.006 -1.123 0.352
C 0.798 -1.440 1.619
C 1.599 -0.150 1.920
N -0.273 0.874 -1.144
C -1.734 0.866 -1.209
C 0.256 2.187 -1.454
C -0.343 -2.081 -0.604
F -2.205 -2.204 -0.046
H 1.520 1.845 0.832
H -1.234 -1.382 0.496
H 1.456 -2.291 1.461
H 0.136 -1.691 2.446
H 2.675 -0.330 1.863
H 1.398 0.219 2.926
H -2.039 1.151 -2.214
H -2.168 1.580 -0.498
H -2.135 -0.120 -0.992
H 1.341 2.140 -1.521
H -0.019 2.936 -0.700
H -0.142 2.506 -2.416
H -0.204 -3.134 -0.417
H -0.611 -1.782 -1.606

Product (Å), 1.9 kcal/mol from the start
C 1.167 0.844 0.856
C 0.362 0.291 -0.077
C 0.241 -1.156 0.176
C 0.787 -1.403 1.561
C 1.661 -0.168 1.850
N -0.181 0.892 -1.213
C -1.635 0.817 -1.311
C 0.284 2.244 -1.449
C -0.186 -2.088 -0.689
F -2.671 -1.843 1.069
H 1.477 1.877 0.871
H -1.885 -1.838 0.573
H 1.328 -2.344 1.625
H -0.040 -1.442 2.272
H 2.718 -0.391 1.688
H 1.562 0.180 2.878
H -1.937 1.108 -2.315
H -2.122 1.487 -0.591
H -1.983 -0.192 -1.123
H 1.371 2.257 -1.488
H -0.050 2.944 -0.670
H -0.106 2.587 -2.405
H -0.148 -3.138 -0.435
H -0.519 -1.817 -1.681

Changing bonds at start, saddle and product (Å; atoms numbered as listed): C3-H12 1.09, 1.28, 2.27; C9-F10 1.39, 1.95, 3.05; F10-H12 2.55, 1.38, 0.93